[1,4] hydrogen shift, calculated (electronic energies, gas phase; closed-shell steps only; from a machine-learned potential, ±0.6 kcal/mol)

reaction energy, barrier in kcal/mol
- C=C[BH-]([SH+]C(=N)C(C)S)C(C)=O → C=C[BH-](SC(=N)C(C)S)C(C)=[OH+]: -3.1, 2.8
- CC[C@@]1(C)C=C(ON)N[C@H]1S → CC[C@@]1(C)CC(ON)=[NH+][C@H]1[S-]: 6.3, 26.0
- CN(S)C1=C(Cl)CC=CC1 → C/[N+]([S-])=C1\CC=CCC1Cl: -3.0, 32.5
- C=C(NN)C(=C)C(C)O → C=C([C-](C)[NH+]=N)C(C)O: 7.1, 41.7
- CC(C)NC#CF → CC(C)=[NH+]/[C-]=C/F: 0.5, 44.9
- CN(N)/C(=C\Cl)P(N)O → CN(N)C(CCl)=P(=N)O: 23.1, 45.2
- CC1=C=C(C)N(S)NC1 → CC1=CC(C)=[N+]([S-])NC1: -47.6, 48.0
- C/C=C(S)/C(S)=N\N → C/C=C([S-])/C(S)=[NH+]/N: 10.0, 48.4
- CC/C(C)=C(\N)CO → CCC(C)C(=[NH2+])C[O-]: 41.7, 49.5
- C#CC(C)(C=C=NN)SC → C#CC(C)(CC#[N+][NH-])SC: 8.5, 60.7
- CC1=C(N)B(O)NCC1 → CC1CCNB([O-])C1=[NH2+]: 24.6, 77.4
- C=C1NC[C@@H](C)[C@@H]1C → CC1=[NH+][CH-][C@@H](C)[C@@H]1C: 32.4, 81.3